Calculated reaction energies (electronic energies, gas phase; reactants and products apart; closed-shell steps only; ±0.7 kcal/mol)

From NN1CS1.O=C1NC1(O)O

| product | reaction energy (kcal/mol) |
|---|---|
| N=C(O)C(=O)O.NN1CS1 | -43.6 |


From CC(C)C(C)(Cl)C(=N)C#N

| product | reaction energy (kcal/mol) |
|---|---|
| C=C(C(=N)C#N)C(C)C.Cl | 14.2 |
| CC(C)=C(C)C(=N)C#N.Cl | 15.9 |
| CC(C)C(C)(Cl)C#N.[C-]#[NH+] | 24.1 |
| CC(C)=C(C)Cl.N=C=C=N | 65.9 |
| CC(C)C1(Cl)CC(=N)C1=N | 16.2 |


From C/C(=C\S)CS.CC#CC(O)F

| product | reaction energy (kcal/mol) |
|---|---|
| C/C(=C\[C@H](O)F)[C@@](C)(C=S)CS | -33.5 |
| C=C=C([C@H](O)F)[C@@H](S)[C@H](C)CS | -21.9 |
| CC#CC(F)OC(C)(CS)CS | -12.4 |


From CC[Si@]12C=NN[C@@]1(C)C2

| product | reaction energy (kcal/mol) |
|---|---|
| CC[SiH]1C=NNC(C)=C1 | -24.0 |
| CC[SiH]1C=NN=C(C)C1 | -14.2 |
| CC[Si@@]1(C=[N+]=[N-])C[C@H]1C | 4.3 |
| CC[Si@]12[C]NN[C@@]1(C)C2 | 39.1 |